Loss of propene: 6 computed examples (gas phase, no zero-point energy; products apart; closed-shell steps only; machine-learned potential, ±0.6 kcal/mol)

barrier, reaction energy in kcal/mol
C=CCC(NN)C(C)C → C=CC.CC(C)/C=N/N: 45.0, 10.0
CC(C)C(C)(C)C#CP(C)C → C=CC.CC(C)=C=CP(C)C: 61.7, 26.2
C=C(COC(C)C)N=O → C=C(CO)N=O.C=CC: 68.8, 18.2
CC(C)C1(C(O)=S)CN1 → C=CC.O/C(S)=C1/CN1: 73.8, 57.1
C=CC/C(F)=C/PO → C=CC.OPC#CF: 75.8, 52.1
CC(C)C(C)(C)C#CP(C)C → C=CC.CC(C)C#CP(C)C: 101.5, 25.1